Isomers, calculated energies in kcal/mol (gas phase, electronic energies; best shapes found)

F/C=C1/CC(Cl)CS1  0
F/C=C1/CCC(Cl)S1  2 ± 1
F/C=C/CCC(=S)Cl  16 ± 1
FCC(=S)C/C=C/Cl  19 ± 1

CC(=O)N1CCC[C@@H]2S[C@@]21C  0
CC(=O)N1CCCC(S)=C1C  1 ± 1
C=CC/C(S)=C(C)\N=C(\C)O  26 ± 1

CC1=C(Cl)C(C)(F)OC1  0
CC(=C/O)/C(Cl)=C(\C)F  16 ± 1
C/C(F)=C(Cl)\C(C)=C\O  18 ± 1
C=C(F)/C(Cl)=C(/C)CO  24 ± 1
C=C(C)/C(Cl)=C(/F)CO  26 ± 1
C=C(F)[C@@H](Cl)[C@@]1(C)CO1  34 ± 1

CC(=O)[C@@H](S)[C@@H](C)Cl  0
C[C@@H](Cl)[C@@H]1S[C@]1(C)O  8 ± 1
C/C(O)=C(\S)C(C)Cl  9 ± 1
C[C@H](O)C(=S)[C@@H](C)Cl  11 ± 1
C=C(O)[C@@H](S)[C@@H](C)Cl  12 ± 1
C/C(Cl)=C\C(C)(O)S  14 ± 1

C1N=C2CSN=C2S1  0
C=NC1=C(N=S)SC1  52 ± 2
C=c1c([S-])ns[n+]1=C  55 ± 2
C=NC(=C)C(=S)N=S  60 ± 2
C=NC1=C([S-])[N+](=S)C1  61 ± 2

CC=C=C(C)/C=N/C  0
CC#C/C(C)=C\NC  2 ± 1
CN/C=C(/C)C1=CC1  23 ± 1

CC1=PCC(CS)=N1  0
CC1N=C(CS)C=P1  2 ± 1
Cc1nc(CS)c[pH]1  3 ± 1
CC1=NC2(CP1)CS2  6 ± 1
C=C1N=C(CS)CP1  7 ± 1

C=C(F)COC(N)=O  0
C=C1COC(N)(F)O1  9 ± 1
C=C(O)COC(=N)F  17 ± 1
C=C(CO)OC(=N)F  26 ± 1

C=C/C(C)=N\N=C  0
C=C1C(C)=NN1C  14 ± 1
C#C/C(C)=N\NC  19 ± 1
C=C=C(C)/N=N\C  31 ± 1
C=C=C(C)[N-][NH+]=C  38 ± 1
C=NN1C(C)=C1C  47 ± 1

C[C@@H]1COC(=O)[C@H]1F  0
C[C@@H]1COC(=O)[C@@H]1F  0
C/C(=C/C(=O)O)CF  1 ± 1
C[C@@]1(F)C[C@H]1C(=O)O  6 ± 1
C=C(C)C(F)C(=O)O  6 ± 1
C=C1CO[C@@H](O)[C@@H]1F  24 ± 1